Calculated reaction path (electronic energies, gas phase; ±2 kJ/mol)

C=C(F)C(C)C#N → C[C@]1(C#N)C[C@H]1F

13
reactant, positions in Å
C -0.60 -0.96 -1.59
C -0.78 -0.59 -0.34
F -1.55 -1.32 0.49
C -0.21 0.59 0.40
C 0.71 0.15 1.54
C 0.51 1.47 -0.52
N 1.09 2.16 -1.25
H -1.07 -1.86 -1.97
H 0.02 -0.37 -2.24
H -1.05 1.15 0.81
H 1.56 -0.40 1.15
H 0.16 -0.50 2.22
H 1.07 1.01 2.09

13
transition state, 311 kJ/mol above the reactant
C 0.23 0.72 2.00
C 0.56 0.31 0.70
F 1.88 0.07 0.47
C -0.30 -0.21 -0.37
C 0.26 -0.72 -1.67
C -1.69 -0.11 -0.15
N -2.83 -0.03 0.07
H -0.79 0.93 2.24
H 1.03 1.02 2.65
H 0.23 1.26 0.06
H 1.28 -0.40 -1.79
H 0.25 -1.82 -1.67
H -0.33 -0.38 -2.51

13
product, 43 kJ/mol relative to the reactant
C 0.01 0.87 1.07
C 0.96 -0.24 0.82
F 0.99 -1.25 1.72
C -0.25 -0.11 -0.07
C -0.06 0.34 -1.49
C -1.30 -1.07 0.14
N -2.16 -1.84 0.28
H -0.61 0.76 1.94
H 0.29 1.87 0.80
H 1.93 -0.06 0.38
H 0.79 1.02 -1.56
H 0.13 -0.51 -2.15
H -0.95 0.86 -1.85

Changing bonds at start, saddle and product (Å; atoms numbered as listed): C4–H10 1.09, 1.63, 2.22; C1–C4 2.55, 2.61, 1.53; C2–H10 2.11, 1.19, 1.08


C=C(C/C=C\C)SC → C=C[C@H]1C[C@]1(C)SC

20
reactant, positions in Å
C 1.40 1.63 0.50
C 0.09 1.36 0.55
C -0.49 0.29 1.44
C -1.19 -0.78 0.65
C -0.59 -1.88 0.18
C 0.86 -2.21 0.38
S -1.06 2.25 -0.48
C -0.72 1.47 -2.07
H 1.78 2.41 -0.15
H 2.10 1.08 1.10
H -1.20 0.76 2.12
H 0.31 -0.13 2.05
H -2.24 -0.62 0.43
H -1.18 -2.57 -0.40
H 1.51 -1.55 -0.19
H 1.07 -3.23 0.07
H 1.15 -2.12 1.43
H -1.40 1.93 -2.79
H -0.92 0.40 -2.02
H 0.30 1.65 -2.37

20
transition state, 171 kJ/mol above the reactant
C 1.32 0.77 0.25
C -0.03 1.02 0.57
C -0.64 0.29 1.72
C -1.14 -0.75 0.77
C -0.37 -1.74 0.19
C 1.01 -1.88 0.40
S -1.07 2.08 -0.38
C -0.84 1.43 -2.04
H 1.73 1.31 -0.60
H 2.00 0.71 1.09
H -1.43 0.81 2.24
H 0.11 -0.06 2.42
H -2.14 -0.59 0.39
H -0.83 -2.28 -0.63
H 1.36 -0.53 -0.02
H 1.53 -2.65 -0.17
H 1.42 -1.70 1.38
H -1.45 2.03 -2.71
H -1.15 0.39 -2.08
H 0.20 1.51 -2.36

20
product, 11 kJ/mol relative to the reactant
C 1.39 0.82 -0.01
C -0.07 0.74 0.36
C -0.43 0.16 1.70
C -0.76 -0.62 0.46
C -0.06 -1.87 0.09
C 0.73 -2.59 0.88
S -1.08 2.11 -0.15
C -1.14 1.80 -1.93
H 1.51 0.85 -1.10
H 1.84 1.71 0.41
H -1.26 0.60 2.24
H 0.39 -0.18 2.31
H -1.80 -0.58 0.16
H -0.23 -2.21 -0.93
H 1.93 -0.06 0.35
H 1.20 -3.49 0.52
H 0.92 -2.30 1.91
H -1.76 2.59 -2.36
H -1.59 0.83 -2.13
H -0.15 1.85 -2.37

Bond lengths, start to saddle to product (Å; atoms in order): C6–H15 1.09, 1.46, 2.85; C1–H15 3.26, 1.33, 1.09; C2–C4 2.49, 2.10, 1.52